Loss of water, calculated (gas phase, electronic energies; products apart; closed-shell steps only)

reaction energy in kcal/mol
- CC(=C=NC(O)ON)N(N)O → CC(=C=NC(O)ON)N=N.O: -24.5 ± 0.8
- O=C(O)CC(F)F → O.O=C=CC(F)F: 38.1 ± 0.5
- CC(C)[C@@H](C)[C@@]1(F)C[C@H]1O → CC(C)C(C)C1(F)C=C1.O: 29.9 ± 0.7
- C=CC/C=C/CO → C=C=CCC=C.O: 22.6 ± 0.3